Loss of methanethiol: 12 computed examples (gas phase, no zero-point energy; products apart; closed-shell steps only; from a machine-learned potential)

reaction energy, barrier in kcal/mol
CCN(C)CCCS | C=CN(C)CC.CS | 18.5 ± 0.6 | 89.0 ± 2.1
CSC(O)(P)OCCO | CS.OCCOC(O)=P | 10.4 ± 0.6 | 43.8 ± 0.6
CSC(C)(O)Cl | CC(=O)Cl.CS | 5.5 ± 0.4 | 45.0 ± 0.4
C/C=C\SSC | CC=C=S.CS | 29.2 ± 0.4 | 79.5 ± 0.4
CSC(O)(O)C(N)N | CS.NC(N)C(=O)O | 2.1 ± 0.6 | 34.7 ± 0.6
CCC/C=C(\O)SC | CCCC=C=O.CS | 17.1 ± 0.6 | 47.4 ± 0.6
CS[C@@H]1CCCC[C@H]1C | CC1C=CCCC1.CS | 22.9 ± 0.6 | 75.3 ± 0.7
C[BH2-]/[NH+]=C/CSC | C=C=[NH+][BH2-]C.CS | 40.1 ± 0.5 | 88.7 ± 0.5
C/C=C\SSC | C=CC=S.CS | 26.1 ± 0.4 | 51.3 ± 0.5
CSC1(S)CNO1 | CS.S=C1CNO1 | 9.1 ± 0.5 | 36.5 ± 0.5
C=C=C=C(CC)C(S)CS | C=C=C=C(C=S)CC.CS | 18.6 ± 0.7 | 80.5 ± 0.7
CSC(C)/C(O)=N\O | C/C=C(\O)N=O.CS | 31.4 ± 0.6 | 52.0 ± 0.6